Calculated relative energies of isomers, kcal/mol (gas phase, electronic energies; best shapes found; machine-learned potential, ±0.7 kcal/mol)

C=C(/C=C/C)COC(=O)F < C=C(/C=C\C)COC(=O)F < C=C1C[C@H](C)[C@H]1OC(=O)F < CC1C=C(COC(=O)F)C1
0.0, 3.4, 5.9, 10.2